Isomers by computed energy, kJ/mol (gas phase, electronic energies; best shapes found; ±3 kJ/mol)

C/C(O)=C(/Cl)N(C)C=S < CC(=O)C1(Cl)SCN1C < C=NCS/C(Cl)=C(\C)O < C=NCS/C(Cl)=C(/C)O < C=C(O)C1(Cl)SCN1C < C=C(O)C([S-])(Cl)[N+](=C)C < C=C(O)/C(Cl)=[N+](/C)C[S-]
0, 36, 46, 60, 77, 144, 146